Lowest calculated barriers found (gas phase, electronic energies; products apart; machine-learned potential)

C=C([O-])C1CC1
1. CC(=O)C1[CH-]C1; reaction energy 25 ± 1 kcal/mol; Ea = 42 ± 1 kcal/mol  ([1,4] hydrogen shift)
2. C=C(O)[C-]1CC1; reaction energy 32 ± 1 kcal/mol; Ea = 47 ± 1 kcal/mol  ([1,3] hydrogen shift)
3. [O-]C1=CCCC1; reaction energy -23 ± 1 kcal/mol; Ea = 54 ± 2 kcal/mol  ([1,3] shift of a group)
4. C=C1[CH-]CCO1; reaction energy 15 ± 1 kcal/mol; Ea = 55 ± 2 kcal/mol  ([1,3] shift of a group)
5. C=C[CH-]C(=C)O; reaction energy 6 ± 1 kcal/mol; Ea = 56 ± 1 kcal/mol
6. [CH-]=C(O)C1CC1; reaction energy 40 ± 1 kcal/mol; Ea = 61 ± 1 kcal/mol  ([1,3] hydrogen shift)
7. [CH2-]CC1CC1=O; reaction energy 56 ± 1 kcal/mol; Ea = 63 ± 1 kcal/mol
8. [CH2-]C1CCC1=O; reaction energy 33 ± 2 kcal/mol; Ea = 65 ± 1 kcal/mol  ([1,4] shift of a group)

---

C/N=C(/CN)N(C)C(F)=S
1. C=N/C(CN)=[N+](/C)C(F)[S-]; reaction energy 34 ± 1 kcal/mol; Ea = 51 ± 1 kcal/mol  ([1,5] hydrogen shift)
2. C.C=N/C(CN)=N/C(F)=S; reaction energy 19 ± 1 kcal/mol; Ea = 80 ± 1 kcal/mol  (loss of methane)